Calculated reactions, lowest barriers found (gas phase, no zero-point energy; relative to separate molecules; closed-shell steps only; from a machine-learned potential, ±2 kJ/mol)

CN.CSCN=C=S

| product | barrier (kJ/mol) | reaction energy (kJ/mol) |
|---|---|---|
| CSC/N=C(\S)CN | 293 | -34 |
| CSC/N=C(/S)CN | 316 | -22 |